Loss of propene: 4 computed examples (gas phase, electronic energies; products apart; closed-shell steps only)

barrier, reaction energy in kJ/mol
CCCSC#COC>>C=CC.COC=C=S  176 ± 2  43 ± 2
CC(C)SC(=S)/N=C/S>>C=CC.S=C(S)/N=C/S  201 ± 3  116 ± 3
CCCP(C)/C(OC)=C(/C)F>>C=CC.CO/C(=P/C)C(C)F  224 ± 3  98 ± 3
C=C(C)C(O)(N=O)OCC=S>>C=CC.O=NC(=O)OCC=S  358 ± 3  50 ± 9